Substituent effects on [R]CC(=N)OCCF, computed (gas phase, electronic energies; products apart; closed-shell steps only; lowest routes found; ±0.6 kcal/mol)

R = ethynyl: C#CCC(=N)OCCF → C#CC.N#COCCF

barrier relative to R = H, reaction energy (kcal/mol)
R = cyano, -4.2, 24.0
R = ethynyl, -1.6, 28.2
R = H, 0.0, 27.4
R = trifluoromethyl, 0.2, 24.4
R = tert-butyl, 1.7, 28.8
R = methoxy, 7.4, 31.3
(R = H: 107.1 kcal/mol)